Calculated reactions, lowest barriers found (electronic energies, gas phase; relative to separate molecules; ±0.6 kcal/mol)

Start: C=C=O.CN/C=N\N
1. C=C(O)N(C)/C=N\N; barrier 23.1 kcal/mol, reaction energy -15.8 kcal/mol  (addition)
2. C=C(O)N/N=C\NC; barrier 23.8 kcal/mol, reaction energy -17.3 kcal/mol  (addition)
3. CNC(CC=O)N=N; barrier 46.8 kcal/mol, reaction energy -12.5 kcal/mol  (addition)
4. CNC(N=N)C(C)=O; barrier 47.6 kcal/mol, reaction energy -20.3 kcal/mol  (addition)
Start: C=C=C1C(=C)CCC1C
1. C#CC1=C(C)CCC1C; barrier 47.1 kcal/mol, reaction energy -3.6 kcal/mol  ([1,5] hydrogen shift)